Easiest computed reactions found for O=C/C=C\Oc1ccccc1, by partner (electronic energies, gas phase; relative to separate molecules)

hydrogen bromide: O=CCC(Br)Oc1ccccc1, barrier 104 ± 4 kJ/mol, ΔE -75 ± 4 kJ/mol
hydrogen chloride: O/C=C\C(Cl)Oc1ccccc1, barrier 41 ± 4 kJ/mol, ΔE -41 ± 4 kJ/mol
ethanol: CCOC(/C=C\O)Oc1ccccc1, barrier 100 ± 2 kJ/mol, ΔE -49 ± 2 kJ/mol
methyl vinyl ether: COCCC(C=C=O)Oc1ccccc1, barrier 178 ± 9 kJ/mol, ΔE -76 ± 3 kJ/mol
pyridine: C1=C[C@@H]2OC=C[C@@H](Oc3ccccc3)[C@@H]2C=N1, barrier 184 ± 5 kJ/mol, ΔE 26 ± 5 kJ/mol